Lowest calculated barriers found (gas phase, no zero-point energy; reactants and products apart; closed-shell steps only)

# C1=CN2NC12.NC1OC=C1Cl

| product | reaction energy (eV) | barrier (eV) |
|---|---|---|
| N[C@H]1O[C@@H]2N[C@@H]3N=C[C@@H]3[C@]12Cl | -4.13 ± 0.03 | 0.84 ± 0.09 |

# CSC1(C(=O)F)NO1

| product | reaction energy (eV) | barrier (eV) |
|---|---|---|
| CS[C@]12ON1[C@]2(O)F | 1.50 ± 0.02 | 2.59 ± 0.03 |
| CONC(=S)C(=O)F | -0.42 ± 0.02 | 3.17 ± 0.03 |

# C[C@H]1N[Si@@]1(C)Cl.NC(=O)C(=O)Cl

| product | reaction energy (eV) | barrier (eV) |
|---|---|---|
| C[C@H]1N([C@](O)(Cl)C(N)=O)[Si@@]1(C)Cl | -0.80 ± 0.04 | 1.15 ± 0.04 |

# C[C@]1(P)N[C@@H]1N.O=C(O)C1=CC1

| product | reaction energy (eV) | barrier (eV) |
|---|---|---|
| C=C(CP[C@@]1(C)N[C@@H]1N)C(=O)O | -2.77 ± 0.04 | 1.57 ± 0.09 |
| C[C@]1(P)N[C@@H]1NC(=O)C1=CC1.O | -0.26 ± 0.04 | 1.83 ± 0.04 |
| C[C@]1(P)N[CH-][NH2+][C@H]2C[C@]21C(=O)O | -0.17 ± 0.04 | 2.01 ± 0.04 |

# CC(=O)C1=C(O)C1

| product | reaction energy (eV) | barrier (eV) |
|---|---|---|
| C/C(O)=C1\CC1=O | -0.23 ± 0.01 | 0.71 ± 0.01 |
| C/C(O)=C1C=C/1O | 0.92 ± 0.01 | 2.33 ± 0.01 |
| CC(=O)C(C)=C=O | -1.97 ± 0.01 | 2.45 ± 0.01 |
| C.O=C=C1CC1=O | 0.40 ± 0.01 | 2.95 ± 0.01 |
| C=C(O)C1=C(O)C1 | 0.49 ± 0.01 | 2.95 ± 0.01 |
| CC(=O)C1CC1=O | -0.88 ± 0.01 | 2.95 ± 0.01 |

# CSCP(=O)(O)O

| product | reaction energy (eV) | barrier (eV) |
|---|---|---|
| CSCP(=O)([O-])[OH2+] | 1.39 ± 0.02 | 2.07 ± 0.02 |
| OP1(O)(O)CSC1 | 1.58 ± 0.02 | 2.61 ± 0.02 |
| CSC=P(O)(O)O | 1.56 ± 0.02 | 2.62 ± 0.02 |